Computed reactions and barriers (electronic energies, gas phase; products apart, ions in contact; closed-shell steps only)

reactant: Nc1ccc([CH:1](Cl)[Cl:2])[cH:3]c1
product: NC1=C[CH:3]([Cl:2])/C(=[CH:1]/Cl)C=C1
bonds: broken C1-Cl2; formed Cl2-C3
reaction energy: 25.1 ± 0.7 kcal/mol
barrier: 40.7 ± 0.8 kcal/mol

reactant: ClC(Cl)c1ccc([NH2:2])[cH:1]c1
product: ClC(Cl)C1=C[CH2:1]C(=[NH:2])C=C1
bonds: broken N2-H3; formed C1-H3
reaction energy: 26.9 ± 0.7 kcal/mol
barrier: 82.2 ± 0.7 kcal/mol

reactant: ClC(Cl)c1cc[c:2]([NH2:3])[cH:1]c1
product: ClC(Cl)C1=C[C@H:1]2[C@@H:2](C=C1)[NH:3]2
bonds: broken N3-H4; formed C1-N3, C2-H4
reaction energy: 43.7 ± 0.7 kcal/mol
barrier: 88.8 ± 2.2 kcal/mol

reactant: Cl[CH:1](Cl)c1cc[n:2]cc1
product: Cl[C:1](Cl)=C1C=C[NH:2]C=C1
bonds: broken C1-H3; formed N2-H3
reaction energy: 14.7 ± 0.7 kcal/mol
barrier: 103.2 ± 0.6 kcal/mol

reactant: Cl[CH:1]([Cl:2])[SiH3:3]
product: Cl[CH2:1][SiH2:3][Cl:2]
bonds: broken C1-Cl2, Si3-H4; formed C1-H4, Cl2-Si3
reaction energy: -41.9 ± 0.3 kcal/mol
barrier: 51.0 ± 0.3 kcal/mol

reactant: Clc1ccc([CH:1](Cl)[Cl:2])[cH:3]c1
product: ClC1=C[CH:3]([Cl:2])/C(=[CH:1]\Cl)C=C1
bonds: broken C1-Cl2; formed Cl2-C3
reaction energy: 25.4 ± 0.7 kcal/mol
barrier: 53.6 ± 2.1 kcal/mol

reactant: ClC(Cl)c1c[cH:4][c:3](Cl)[cH:2][cH:1]1
product: ClC(Cl)C1=C[C@@H:4]2[C@@H:2]3[C@H:1]1[C@@:3]32Cl
bonds: formed C1-C3, C2-C4
reaction energy: 73.5 ± 0.7 kcal/mol
barrier: 100.9 ± 0.7 kcal/mol

reactant: C[C:4](=O)[O:3][CH:1](Cl)[Cl:2]
product: C[C:4](=O)[Cl:2].Cl[CH:1]=[O:3]
bonds: broken C1-Cl2, O3-C4; formed Cl2-C4
reaction energy: 7.9 ± 0.5 kcal/mol
barrier: 38.4 ± 0.5 kcal/mol

reactant: ClC(Cl)OC([CH3:1])=[O:2]
product: ClC(Cl)OC(=[CH2:1])[OH:2]
bonds: broken C1-H3; formed O2-H3
reaction energy: 26.9 ± 0.5 kcal/mol
barrier: 76.4 ± 0.5 kcal/mol

reactant: C[C:4](=O)[O:3][CH:1](Cl)[Cl:2]
product: C[C:4]#[O+].Cl[CH:1]=[O:3].[Cl-:2]
bonds: broken C1-Cl2, O3-C4
reaction energy: 89.6 ± 2.1 kcal/mol
barrier: 93.0 ± 2.1 kcal/mol

reactant: O=[C:2]([O:1]C(Cl)Cl)[CH3:3]
product: ClC(Cl)[O:1][CH3:3].[O+]#[C-:2]
bonds: broken O1-C2, C2-C3; formed O1-C3
reaction energy: 24.0 ± 0.5 kcal/mol
barrier: 103.5 ± 0.5 kcal/mol

reactant: Cl[CH:1](C=[CH2:3])[Cl:2]
product: Cl/[CH:1]=C/[CH2:3][Cl:2]
bonds: broken C1-Cl2; formed Cl2-C3
reaction energy: -2.2 ± 0.3 kcal/mol
barrier: 49.3 ± 0.3 kcal/mol

reactant: Cl[CH:1]([Cl:2])[CH:3]=[CH2:4]
product: Cl[C@H:1]1[C@H:3]([Cl:2])[CH2:4]1
bonds: broken C1-Cl2; formed C1-C4, Cl2-C3
reaction energy: 6.4 ± 0.3 kcal/mol
barrier: 59.5 ± 2.0 kcal/mol

reactant: C=[CH:3][CH:1](Cl)[Cl:2]
product: C=[C:3]=[CH:1]Cl.[ClH:2]
bonds: broken C1-Cl2, C3-H4; formed Cl2-H4
reaction energy: 28.7 ± 0.3 kcal/mol
barrier: 62.6 ± 2.0 kcal/mol

reactant: Cl[CH:1](C=[CH2:3])[Cl:2]
product: Cl[CH:1]1C=[CH:3]1.[ClH:2]
bonds: broken C1-Cl2, C3-H4; formed C1-C3, Cl2-H4
reaction energy: 43.4 ± 0.3 kcal/mol
barrier: 73.7 ± 0.3 kcal/mol

reactant: Cl[CH:1](c1ccco1)[Cl:2]
product: Cl/[CH:1]=C1/C=CC=[O+]1.[Cl-:2]
bonds: broken C1-Cl2
reaction energy: 43.3 ± 0.6 kcal/mol
barrier: 44.0 ± 0.6 kcal/mol

reactant: Cl[CH:1](c1cc[cH:3]o1)[Cl:2]
product: Cl/[CH:1]=C1\C=C[CH:3]([Cl:2])O1
bonds: broken C1-Cl2; formed Cl2-C3
reaction energy: 8.2 ± 0.6 kcal/mol
barrier: 49.2 ± 0.6 kcal/mol

reactant: Cl[CH:1](c1cc[cH:3]o1)[Cl:2]
product: Cl/[CH:1]=C1/C=C[CH:3]([Cl:2])O1
bonds: broken C1-Cl2; formed Cl2-C3
reaction energy: 7.8 ± 0.6 kcal/mol
barrier: 51.2 ± 0.6 kcal/mol

reactant: Cl[CH:1](Cl)[c:2]1ccc[o:3]1
product: Cl[C:1](Cl)=[C:2]=C/C=C\[OH:3]
bonds: broken C1-H4, C2-O3; formed O3-H4
reaction energy: 36.2 ± 0.6 kcal/mol
barrier: 97.4 ± 0.6 kcal/mol

reactant: Cl[CH:1](C#[CH:3])[Cl:2]
product: Cl[CH:1]=C=[CH:3][Cl:2]
bonds: broken C1-Cl2; formed Cl2-C3
reaction energy: -3.9 ± 0.3 kcal/mol
barrier: 56.9 ± 0.4 kcal/mol

reactant: Cl[CH:1]([Cl:2])[C:3]#[CH:4]
product: Cl[CH:1]1[C:3]([Cl:2])=[CH:4]1
bonds: broken C1-Cl2; formed C1-C4, Cl2-C3
reaction energy: 9.6 ± 0.3 kcal/mol
barrier: 65.8 ± 2.0 kcal/mol